Calculated start, saddle point and product (gas phase, electronic energies; ±0.6 kcal/mol)

C=C=CPC(Br)OC=C → Br.C=C=C/P=C\OC=C (loss of hydrogen bromide)

17
reactant, positions in Å
C 3.03 0.23 -2.40
C 2.55 0.23 -1.19
C 2.06 0.18 0.02
P 1.12 -1.24 0.64
C -0.62 -0.64 0.42
Br -1.05 -0.08 -1.43
O -0.79 0.41 1.31
C -2.06 0.74 1.69
C -3.20 0.23 1.24
H 2.45 0.66 -3.22
H 4.00 -0.18 -2.62
H 2.23 1.00 0.71
H 1.15 -2.01 -0.54
H -1.32 -1.45 0.61
H -2.02 1.51 2.45
H -3.26 -0.51 0.46
H -4.12 0.60 1.67

17
transition state, 35 kcal/mol above the reactant
C 3.02 0.31 -2.23
C 2.54 0.22 -1.02
C 2.03 0.08 0.18
P 1.09 -1.42 0.56
C -0.47 -0.76 1.00
Br -1.23 -1.33 -1.87
O -0.67 0.45 1.41
C -1.99 0.89 1.63
C -3.00 0.52 0.88
H 2.44 0.77 -3.02
H 4.00 -0.08 -2.47
H 2.18 0.83 0.95
H 0.39 -1.73 -0.75
H -1.32 -1.43 1.02
H -2.00 1.60 2.45
H -2.88 -0.14 0.02
H -3.98 0.92 1.10

17
product, 11 kcal/mol relative to the reactant
C 3.91 0.22 -1.76
C 2.83 0.25 -1.04
C 1.74 0.24 -0.31
P 0.92 -1.33 0.04
C -0.40 -0.81 0.96
Br -2.20 -0.95 -2.55
O -0.63 0.46 1.37
C -1.92 0.81 1.70
C -3.02 0.21 1.27
H 3.87 0.29 -2.84
H 4.89 0.13 -1.30
H 1.32 1.16 0.06
H -1.14 -1.09 -1.61
H -1.12 -1.54 1.31
H -1.92 1.67 2.35
H -3.01 -0.61 0.57
H -3.97 0.59 1.60

Changing bonds at start, saddle and product (Å; atoms numbered as listed): P4–H13 1.41, 1.52, 2.65; C5–Br6 1.98, 3.03, 3.95; Br6–H13 3.06, 2.01, 1.43